Isomers by computed energy, kcal/mol (gas phase, electronic energies; best shapes found)

| isomer | energy |
|---|---|
| C=C([O-])CC(C)O | 0 |
| C/C([O-])=C\C(C)O | 7 ± 1 |
| CC(=O)CC(C)[O-] | 11 ± 1 |
| CC(C)([O-])CC=O | 15 ± 1 |
| [CH2-]C(O)CC(C)=O | 39 ± 1 |

| isomer | energy |
|---|---|
| CC(C)[O-] | 0 |
| [CH2-]C(C)O | 23 ± 1 |
| C[C-](C)O | 33 ± 2 |